Isomers by computed energy, kcal/mol (gas phase, no zero-point energy; best shapes found; machine-learned potential)

| isomer | energy |
|---|---|
| CCC(CB=S)PO | 0.0 |
| CCC(C)P(O)B=S | 1.5 ± 0.6 |
| CCC1CB(S)P1O | 9.3 ± 0.6 |
| C/C=C/CB(S)PO | 11.9 ± 0.6 |
| CCCCB(S)P=O | 15.2 ± 0.6 |

| isomer | energy |
|---|---|
| C1CB(C2CO2)O1 | 0.0 |
| O=CCBCC=O | 3.3 ± 0.5 |
| O/C=C\BC1CO1 | 27.0 ± 0.5 |
| O=CCBC1CO1 | 28.2 ± 0.5 |

| isomer | energy |
|---|---|
| CCN1CC(F)O1 | 0.0 |
| CCN(O)/C=C/F | 1.9 ± 0.5 |
| CC[NH+]1C[C-](F)O1 | 67.5 ± 0.5 |

| isomer | energy |
|---|---|
| NCC(CCF)N=O | 0.0 |
| [NH3+]C/C(CCF)=N/[O-] | 21.6 ± 0.6 |
| [NH2+]=CC(CCF)N[O-] | 29.1 ± 2.1 |